Isomers, calculated energies in kcal/mol (gas phase, no zero-point energy; best shapes found; ±0.5 kcal/mol)

CC(N)(CCl)PN < CC([NH3+])(CCl)[P-]N < CC([NH3+])([CH-]Cl)PN
0.0, 32.9, 60.6